Easiest reactions found, calculated (electronic energies, gas phase; products apart; closed-shell steps only)

reaction, barrier, reaction energy (kcal/mol)
C=CC/C(=N\C)SN>>C=N[C@@]1(SN)C[C@H]1C,43.9 ± 0.6,9.1 ± 0.6
C=CC/C(=N\C)SN>>CC1CN=C(SN)C1,57.5 ± 2.1,-23.5 ± 0.6
C=CC/C(=N\C)SN>>C#C.C=C(NC)SN,76.7 ± 0.6,43.8 ± 0.6
C=CC/C(=N\C)SN>>C=CC/C(=N\C)[SH]=N,81.3 ± 0.6,42.9 ± 0.6
C=CC/C(=N\C)SN>>C=C/C=C(/NC)SN,83.9 ± 0.6,0.8 ± 0.6
C=CC/C(=N\C)SN>>C/N=C1\CCCNS1,91.0 ± 0.6,-9.8 ± 0.6
COC(C)(S)SC(C)=S>>CC(=S)S.COC(C)=S,17.9 ± 0.6,2.2 ± 0.6
COC(C)(S)SC(C)=S>>C=C(S)OC.CC(=S)S,33.6 ± 0.6,20.0 ± 0.6
COC(C)(S)SC(C)=S>>CO[C@]1(C)S[C@@](C)(S)S1,41.8 ± 0.7,-1.8 ± 0.7
COC(C)(S)SC(C)=S>>CC(=S)SC(C)=S.CO,42.4 ± 0.6,12.7 ± 0.7
COC(C)(S)SC(C)=S>>CC(=O)S.CSC(C)=S,47.9 ± 0.6,-12.7 ± 0.6
COC(C)(S)SC(C)=S>>CO[C@@]1(C)SS[C@H](C)S1,58.6 ± 2.1,-14.1 ± 0.6
C/C=C1/CCC(CN)=N1>>C/C=C1/CCC(C=N)N1,53.2 ± 0.7,5.8 ± 0.6
C/C=C1/CCC(CN)=N1>>CCC1=NC(CN)=CC1,75.5 ± 0.7,0.4 ± 0.6
C/C=C1/CCC(CN)=N1>>C=C(CN)/N=C1\CC1C,79.5 ± 0.7,44.0 ± 0.6
C/C=C1/CCC(CN)=N1>>C/C=C(/CC)N=C=CN,97.5 ± 0.7,33.4 ± 0.6
C/C=C1/CCC(CN)=N1>>CC=C=N/C(=C\C)CN,104.2 ± 0.6,30.2 ± 0.6
C=N[C@@H](CF)[C@]1(C)CNPC1>>CN1[C@@H](CF)[C@]2(C)CNP1C2,62.5 ± 2.1,-27.7 ± 0.8
C=N[C@@H](CF)[C@]1(C)CNPC1>>C=NPC[C@H](C)[C@H](CF)N=C,102.8 ± 0.8,19.8 ± 0.8